Computed reactions and their energies (gas phase, no zero-point energy; relative to separate molecules; products apart, ions in contact; closed-shell steps only)

**CCC1CCCC(=S)O1**
* CCC1CCC=C(S)O1, energy change 32 ± 3 kJ/mol
* CC/C=C\CCC(=O)S, energy change 28 ± 3 kJ/mol
* CC/C=C\CCC(O)=S, energy change 37 ± 3 kJ/mol
* CCC(=O)CCCC=S, energy change 40 ± 3 kJ/mol
* CC/C=C/CCC(O)=S, energy change 32 ± 3 kJ/mol
* CCC(O)CCC=C=S, energy change 104 ± 3 kJ/mol

---

**CCC(=N)C(CC)OC**
* C=O.CC/C=C(/N)CC, energy change 65 ± 3 kJ/mol
* C=C.CC/C(N)=C\OC, energy change 139 ± 3 kJ/mol
* C=C.CC/C(N)=C/OC, energy change 126 ± 3 kJ/mol
* CC/C(N)=C(/CC)OC, energy change 23 ± 3 kJ/mol
* CC.CCC(C#N)OC, energy change 34 ± 3 kJ/mol

---

**CC1(C(=O)CO)CCCC1**
* C=CCC/C(C)=C(\O)CO, energy change 119 ± 2 kJ/mol
* CC1(/C(O)=C\O)CCCC1, energy change 74 ± 2 kJ/mol
* C=C1CCCC1.O=CCO, energy change 127 ± 2 kJ/mol
* C=O.CC1(C=O)CCCC1, energy change 106 ± 2 kJ/mol
* CC1(CC(=O)O)CCCC1, energy change -82 ± 2 kJ/mol

---

**CN1N=C(N)S1.ON1CNC1**
* CN([S-])N=C=N.O[NH+]1CNC1, energy change 71 ± 3 kJ/mol

---

**CC=C=C(CC)C(=O)NC**
* C/C=C(/C=C/C)C(=O)NC, energy change -44 ± 3 kJ/mol
* CC=C=CCC.CN=C=O, energy change 95 ± 3 kJ/mol

---

**C=C/N=N/C(C)O[SiH2]Cl**
* CC(O[SiH2]Cl)N1CC=N1, energy change 48 ± 3 kJ/mol
* C[C@H]1NN=CC[Si@@H](Cl)O1, energy change -110 ± 3 kJ/mol
* C=CN1N[C@H](C)O[Si@H]1Cl, energy change -126 ± 3 kJ/mol
* C=CN/N=C(\C)O[SiH2]Cl, energy change -28 ± 3 kJ/mol

---

**CCOCOC(C)O**
* CC=O.CCOCO, energy change 52 ± 1 kJ/mol
* C=COCOCC.O, energy change 100 ± 1 kJ/mol
* C=C.CC(O)OCO, energy change 72 ± 1 kJ/mol
* C=O.CCOC(C)O, energy change 66 ± 1 kJ/mol
* C.CCOCOC=O, energy change 5 ± 1 kJ/mol

---

**NCOC=O.O=CN1CCC1**
* O=COCNC(O)N1CCC1, energy change -1 ± 3 kJ/mol
* C1CNC1.O=CNCOC=O, energy change 19 ± 3 kJ/mol
* NCO.O=CC1CN(C=O)C1, energy change 61 ± 3 kJ/mol
* NCO[C@H](O)[C@H]1CCN1C=O, energy change -34 ± 3 kJ/mol
* NCOC(O)C1CN(C=O)C1, energy change -6 ± 3 kJ/mol

---

**CC(Cl)/C(P)=C/Cl**
* C/C=C(\P)C(Cl)Cl, energy change 12 ± 2 kJ/mol
* C[C@H](Cl)[C@@H]1P[C@@H]1Cl, energy change -6 ± 2 kJ/mol
* C=C/C(P)=C/Cl.Cl, energy change 72 ± 2 kJ/mol
* C[C@H](Cl)[C@H]1P[C@H]1Cl, energy change -4 ± 2 kJ/mol
* C#CC(C)Cl.PCl, energy change 111 ± 2 kJ/mol

---

**CSC(C)(/N=C\O)C(C)(C)N**
* C/C(=N\C=O)C(C)(C)N.CS, energy change 64 ± 3 kJ/mol

---

**O=C1CCOC=C1CF**
* C=C.O=C=C(C=O)CF, energy change 149 ± 3 kJ/mol
* C=CC(=O)/C(=C\O)CF, energy change 23 ± 3 kJ/mol
* C=CC(=O)C(C=O)CF, energy change 53 ± 3 kJ/mol
* C=COCC(=C=O)CF, energy change 129 ± 3 kJ/mol
* O=C=CCO/C=C/CF, energy change 130 ± 3 kJ/mol

---

**C/C=C1\CN1S.CC(S)C(=O)O**
* C[C@H](S[C@@H](C)[C@@H]1CN1S)C(=O)O, energy change -121 ± 4 kJ/mol
* C[C@H](O[C@@H](O)[C@H](C)S)C1=CN1S, energy change 137 ± 4 kJ/mol